Calculated barriers (gas phase, electronic energies; closed-shell steps only; ±0.6 kcal/mol)

Reactant: CCNO[C@@H]1O[C@H]1C
Product: CC=N.C[C@@H]1O[C@H]1O
Barrier: 62 kcal/mol

Reactant: CCNO[C@@H]1O[C@H]1C
Product: C=CC(O)ONCC
Barrier: 63 kcal/mol

Reactant: CCNO[C@@H]1O[C@H]1C
Product: C[C@H](N)O[C@@H](C)C=O
Barrier: 65 kcal/mol

Reactant: CCNO[C@@H]1O[C@H]1C
Product: C[C@H](O)[C@H]1CCNO1
Barrier: 67 kcal/mol

Reactant: CCCCC(C)(O)N(C)N
Product: C=NC(C)(O)CCCC.N
Barrier: 73 kcal/mol

Reactant: CCCCC(C)(O)N(C)N
Product: CC(=O)N(C)N.CCCC
Barrier: 77 kcal/mol